Loss of water, calculated (electronic energies, gas phase; closed-shell steps only)

(barrier; kcal/mol)
- NN(O)[C@H](C=O)[C@H](F)NSCl → N=N[C@H](C=O)[C@H](F)NSCl.O: 40.0 ± 0.8
- N/C(=C(\O)S)C1(N)CCCS1 → NC(=C=S)C1(N)CCCS1.O: 41.1 ± 0.8
- CC(Cl)C(=O)/C(CO)=N/N → C=C(N=N)C(=O)C(C)Cl.O: 41.6 ± 0.7
- CC(O)C1=C(N)CC1 → C/C=C1\CCC1=N.O: 42.6 ± 0.6
- CCC(C)(C)/C(F)=C/C(O)O → CCC(C)(C)/C(F)=C/C=O.O: 46.9 ± 0.8
- C[C@H]1[C@H](S)C1(O)O → C[C@@H]1C(=O)[C@H]1S.O: 50.0 ± 0.5
- O=C1CCC([SiH3])N1O → O.O=C1CCC([SiH3])=N1: 65.1 ± 0.6
- N=C(SS)N(O)CO → N=C(/N=C\O)SS.O: 68.3 ± 0.6
- OCC=C=CCO → C=CC#CCO.O: 69.9 ± 0.4
- CCC(C)(CS)CCO → C=CC(C)(CC)CS.O: 70.5 ± 0.6
- CCC(O)(CCl)CNC → C/C=C(\CCl)CNC.O: 73.8 ± 0.6
- CCC1(O)CCC1=O → CCC1=CCC1=O.O: 74.4 ± 0.3
- C=C(CC)CC(=O)O → C=C(C=C=O)CC.O: 76.3 ± 0.3
- C=C[C@H](O)[C@H](CC)CO → C=C=CC(CC)CO.O: 83.2 ± 0.4
- CC(N)C/C(O)=C/N → CC(N)C=C=CN.O: 87.1 ± 0.6